[4+2] cycloaddition: 15 computed examples (gas phase, no zero-point energy; relative to separate molecules; closed-shell steps only; from a machine-learned potential)

reaction energy, barrier in kcal/mol
CC1C=CN=N1.C[C@H]1C=C[C@@H]1Br → C[C@@H]1[C@@H](Br)[C@@H]2[C@@H]3C=NN([C@H]12)[C@@H]3C: -21.5 ± 0.8, 23.2 ± 0.8
O=C(O)c1ccccc1.c1cc[nH]c1 → O=C(O)[C@@]12C=C[C@@H](C=C1)[C@H]1NC=C[C@H]12: 26.4 ± 1.0, 43.8 ± 1.0
N#Cc1ccccc1.c1ccoc1 → C1=N[C@H]2OC=C[C@H]2[C@H]2C=CC=CC=12: 56.1 ± 1.0, 65.0 ± 1.0
C=COC.FC(F)c1ccccc1 → CO[C@H]1C[C@@H]2C=C[C@H]1C=C2C(F)F: 2.0 ± 0.9, 40.5 ± 0.9
C1=CCC=C1.c1ccc(-c2ccncc2)cc1 → C1=C[C@H]2[C@@H](C=C1c1ccncc1)[C@@H]1C=C[C@H]2C1: 5.2 ± 1.2, 32.6 ± 1.2
Brc1ccccc1.C=CC=C → Br[C@]12C=CC=C[C@H]1CC=CC2: -11.9 ± 0.8, 40.2 ± 0.9
C#N.Fc1ccc(-c2ccccc2)cc1 → Fc1ccc(C2=C[C@H]3C=C[C@@H]2C=N3)cc1: 23.0 ± 1.1, 45.0 ± 1.1
C#N.CSc1ccccc1 → CSC1=C[C@H]2C=C[C@@H]1N=C2: 21.1 ± 0.7, 44.9 ± 0.7
OCc1ccccc1.c1ccoc1 → OCC1=C[C@H]2C=C[C@@H]1[C@H]1OC=C[C@@H]21: 11.7 ± 0.5, 40.6 ± 0.6
C=CC(=C)C.O=Cc1ccccc1 → CC1=CC[C@H]2C=CC(C=O)=C[C@H]2C1: -10.1 ± 0.6, 38.5 ± 0.5
C=P.FC(F)(F)Oc1ccccc1 → FC(F)(F)O[C@@]12C=C[C@@H](C=C1)PC2: -7.0 ± 0.9, 19.6 ± 1.0
Brc1ccccc1.c1c[nH]cn1 → BrC1=C[C@H]2C=C[C@@H]1[C@H]1N=CN[C@@H]21: 18.3 ± 0.8, 44.4 ± 0.8
C=COC.Cc1ccccc1 → CO[C@H]1C[C@H]2C=C[C@@H]1C(C)=C2: 3.6 ± 0.5, 41.3 ± 0.5
O=COO.c1ccccc1 → OO[C@H]1O[C@@H]2C=C[C@H]1C=C2: 34.3 ± 0.5, 53.6 ± 0.5
Nc1ccccc1.c1ccoc1 → N[C@@]12C=C[C@@H](C=C1)[C@H]1OC=C[C@H]12: 18.7 ± 0.8, 42.7 ± 0.9